Computed reactant, transition state and product (electronic energies, gas phase; ±0.6 kcal/mol)

C=C1OC=C[C@@H]1[C@H](O)F → Cc1ccco1.O=CF

Start (Å)
C 1.105 -1.871 -0.179
C 0.591 -0.801 0.424
O 0.055 -0.890 1.697
C -0.479 0.342 1.995
C -0.326 1.249 1.036
C 0.419 0.610 -0.103
C -0.344 0.649 -1.427
O -1.447 -0.158 -1.471
F 0.550 0.281 -2.427
H 1.522 -1.774 -1.168
H 1.129 -2.826 0.323
H -0.943 0.407 2.963
H -0.663 2.270 1.074
H 1.384 1.087 -0.278
H -0.675 1.660 -1.658
H -1.186 -1.032 -1.154

Saddle point (Å), 32.1 kcal/mol above the start
C 0.658 -1.914 -0.270
C 0.530 -0.738 0.474
O -0.091 -0.732 1.666
C -0.330 0.596 1.995
C 0.083 1.424 1.032
C 0.567 0.582 -0.076
C -0.657 0.501 -1.439
O -1.044 -0.670 -1.727
F 0.077 1.131 -2.444
H 1.487 -1.935 -0.965
H 0.444 -2.847 0.234
H -0.790 0.747 2.953
H 0.017 2.497 1.044
H 1.418 0.881 -0.671
H -1.401 1.214 -1.087
H -0.277 -1.534 -1.073

Product (Å), -12.5 kcal/mol from the start
C 0.875 -1.922 -0.263
C 0.613 -0.602 0.356
O -0.386 -0.553 1.284
C -0.460 0.732 1.728
C 0.462 1.503 1.103
C 1.162 0.631 0.207
C -1.486 0.397 -1.646
O -1.797 -0.694 -1.964
F -0.870 1.237 -2.491
H 1.603 -1.813 -1.062
H 1.265 -2.626 0.471
H -1.201 0.927 2.480
H 0.627 2.553 1.266
H 1.966 0.883 -0.462
H -1.638 0.889 -0.684
H -0.042 -2.335 -0.681

Changing bonds at start, saddle and product (Å; atoms numbered as listed): C6–C7 1.53, 1.83, 3.24; O8–H16 0.97, 1.33, 2.72; C1–H16 2.63, 1.29, 1.09


OCC1=CNCCC1 → C1=CNCCC1.C=O (loss of formaldehyde)

Start (Å)
O -0.735 -2.912 -0.061
C 0.374 -2.132 -0.515
C 0.188 -0.664 -0.319
C 0.121 0.164 -1.371
N 0.001 1.548 -1.273
C -0.500 2.035 0.003
C 0.297 1.380 1.120
C 0.110 -0.136 1.090
H -0.809 -2.799 0.887
H 0.476 -2.360 -1.574
H 1.285 -2.472 -0.008
H 0.206 -0.220 -2.380
H -0.442 1.966 -2.074
H -0.388 3.117 0.032
H -1.563 1.796 0.130
H -0.007 1.790 2.082
H 1.351 1.621 0.973
H -0.850 -0.401 1.541
H 0.882 -0.614 1.701

Saddle point (Å), 65.8 kcal/mol above the start
O -0.663 -2.811 -0.844
C 0.516 -2.251 -0.406
C 0.050 -0.825 -0.075
C -0.195 -0.064 -1.240
N -0.567 1.198 -1.197
C -0.710 1.872 0.088
C 0.428 1.442 1.002
C 0.434 -0.077 1.194
H -1.017 -1.418 -0.099
H 1.329 -2.274 -1.158
H 0.928 -2.684 0.523
H -0.188 -0.561 -2.203
H -0.859 1.661 -2.039
H -0.709 2.945 -0.086
H -1.673 1.591 0.524
H 0.332 1.956 1.957
H 1.365 1.765 0.546
H -0.237 -0.361 2.005
H 1.434 -0.397 1.490

Product (Å), 18.2 kcal/mol from the start
O 0.918 -2.715 -2.329
C 1.395 -2.265 -1.317
C -0.814 -0.774 0.555
C -1.066 -0.308 -0.679
N -0.933 1.020 -1.042
C -0.455 1.955 -0.035
C 0.497 1.291 0.953
C -0.190 0.097 1.609
H -1.050 -1.805 0.777
H 1.866 -1.271 -1.290
H 1.390 -2.827 -0.372
H -1.431 -0.959 -1.462
H -0.637 1.187 -1.988
H 0.022 2.794 -0.538
H -1.314 2.349 0.515
H 0.817 2.018 1.700
H 1.387 0.952 0.417
H -0.939 0.448 2.324
H 0.534 -0.481 2.186

Bond lengths, start to saddle to product (Å; atoms in order): O1–H9 0.96, 1.62, 3.79; C2–C3 1.49, 1.54, 3.26; C3–H9 2.65, 1.22, 1.08


C[C@H]1C[SiH2][C@@](C#N)(NN)C1 → CC(C[SiH2]N)CC(=N)C#N

Start (Å)
C -0.544 2.500 1.441
C -0.084 1.475 0.419
C 1.418 1.138 0.534
Si 1.608 -0.517 -0.346
C -0.280 -0.833 -0.490
C -0.749 -0.472 -1.838
N -1.126 -0.240 -2.909
N -0.606 -2.219 -0.176
N 0.110 -3.071 -1.074
C -0.853 0.156 0.538
H -0.393 2.121 2.453
H 0.019 3.428 1.342
H -1.603 2.733 1.319
H -0.268 1.875 -0.584
H 1.677 1.021 1.590
H 2.043 1.937 0.135
H 2.266 -0.428 -1.660
H 2.236 -1.551 0.492
H -1.608 -2.359 -0.273
H -0.370 -3.153 -1.966
H 0.167 -3.986 -0.652
H -1.928 0.300 0.408
H -0.686 -0.275 1.529

Saddle point (Å), 30.3 kcal/mol above the start
C -0.299 2.271 1.694
C -0.083 1.335 0.515
C 1.215 0.541 0.635
Si 1.441 -0.747 -0.704
C -0.969 -0.632 -0.759
C -1.289 -0.271 -2.093
N -1.507 0.017 -3.201
N -0.963 -1.988 -0.441
N 0.670 -2.437 -0.473
C -1.240 0.346 0.358
H -0.348 1.701 2.624
H 0.513 2.992 1.786
H -1.232 2.823 1.589
H -0.032 1.930 -0.403
H 1.248 0.023 1.603
H 2.094 1.191 0.612
H 1.427 -0.364 -2.123
H 2.824 -1.274 -0.477
H -1.291 -2.553 -1.218
H 0.914 -3.109 -1.203
H 0.868 -2.875 0.422
H -2.178 0.887 0.210
H -1.342 -0.231 1.282

Product (Å), -29.8 kcal/mol from the start
C -0.074 2.394 1.012
C -0.108 1.017 0.359
C 1.087 0.154 0.827
Si 2.120 -0.589 -0.537
C -1.656 -0.934 -0.078
C -1.907 -0.798 -1.505
N -2.140 -0.686 -2.634
N -1.618 -2.074 0.493
N 1.225 -1.793 -1.375
C -1.448 0.340 0.678
H -0.156 2.298 2.097
H 0.864 2.900 0.791
H -0.891 3.023 0.659
H -0.060 1.163 -0.726
H 0.741 -0.654 1.480
H 1.761 0.756 1.442
H 2.446 0.443 -1.544
H 3.383 -1.077 0.067
H -1.775 -2.820 -0.183
H 1.420 -1.962 -2.347
H 0.993 -2.656 -0.910
H -2.262 1.026 0.431
H -1.502 0.104 1.741

Bond lengths, start to saddle to product (Å; atoms in order): Si4–C5 1.92, 2.41, 3.82; N8–N9 1.43, 1.69, 3.41; Si4–N9 3.05, 1.87, 1.72